Calculated reactions, lowest barriers found (electronic energies, gas phase; relative to separate molecules; products apart, ions in contact; closed-shell steps only)

# C=NC(=C)F.ON1CC1Br
- C=C(F)NCON1CC1Br: barrier 45 ± 1 kcal/mol, ΔE -16 ± 1 kcal/mol  (addition)
- C=C(F)[N-]C.O[N+]1=CC1Br: barrier 62 ± 2 kcal/mol, ΔE 59 ± 2 kcal/mol  (hydrogen transfer between molecules)
- C/C(F)=N/CC1(Br)CN1O: barrier 68 ± 1 kcal/mol, ΔE -33 ± 1 kcal/mol  (addition)

---

# C=C/C(N)=C(\F)SCC(C)F
- C[C@H](F)CS[C@]1(F)CC=C1N: barrier 48 ± 1 kcal/mol, ΔE 6 ± 1 kcal/mol  (ring closure (ring of 4))
- C=C(C)F.C=CC(N)C(F)=S: barrier 56 ± 1 kcal/mol, ΔE 24 ± 1 kcal/mol
- C=CC(=[NH2+])[C@](F)([S-])C[C@@H](C)F: barrier 60 ± 1 kcal/mol, ΔE 10 ± 1 kcal/mol  ([1,2] shift of a group)
- C/C=C([NH-])/C(F)=[S+]/CC(C)F: barrier 70 ± 2 kcal/mol, ΔE 49 ± 2 kcal/mol  ([1,4] hydrogen shift)

---

# CC#CNC#N
- CC=C=NC#N: barrier 68 ± 1 kcal/mol, ΔE -11 ± 1 kcal/mol
- C=C=C1NC1=N: barrier 73 ± 1 kcal/mol, ΔE 32 ± 1 kcal/mol
- C#N.C=C=C=N: barrier 84 ± 1 kcal/mol, ΔE 20 ± 1 kcal/mol  (loss of hydrogen cyanide)
- C=C=C=NC#N.[H][H]: barrier 90 ± 1 kcal/mol, ΔE 39 ± 1 kcal/mol  (loss of hydrogen)

---

# CC[C@](NC)(OC)[C@@H](O)S
- CC[C@]1(NC)S[C@@H]1O.CO: barrier 22 ± 1 kcal/mol, ΔE 13 ± 1 kcal/mol  (loss of methanol)
- CCC(C=S)(NC)OC.O: barrier 35 ± 1 kcal/mol, ΔE 16 ± 1 kcal/mol  (loss of water)
- CCC(C=O)(NC)OC.S: barrier 48 ± 1 kcal/mol, ΔE 10 ± 1 kcal/mol  (loss of hydrogen sulfide)

---

# CC(C)[C@H](N)[C@@H](C)S
- CC(C)[C@@]1(N)S[C@@H]1C.[H][H]: barrier 64 ± 1 kcal/mol, ΔE 26 ± 1 kcal/mol  (loss of hydrogen)
- C.CC(C)C(N)C=S: barrier 91 ± 2 kcal/mol, ΔE 18 ± 1 kcal/mol  (loss of methane)

---

# C=CC(C)(CC)/N=C(/C)O
- CC[C@]1(C)[C@H](C)N1C(C)=O: barrier 36 ± 1 kcal/mol, ΔE -2 ± 1 kcal/mol
- C=C/C(C)=N/C(C)=O.CC: barrier 55 ± 1 kcal/mol, ΔE 9 ± 1 kcal/mol  (loss of ethane)
- C=C=NC(C)(C=C)CC.O: barrier 70 ± 1 kcal/mol, ΔE 32 ± 1 kcal/mol  (loss of water)
- C#C.CC[C-](C)/[NH+]=C(/C)O: barrier 96 ± 1 kcal/mol, ΔE 89 ± 1 kcal/mol  (loss of acetylene)

---

# C#CCC(O)C=C(C)C
- C=C=CC(C)(C)/C=C/O: barrier 40 ± 1 kcal/mol, ΔE 0 ± 1 kcal/mol  ([3,3] sigmatropic shift)
- C=C=C.CC(C)=CC=O: barrier 44 ± 1 kcal/mol, ΔE 11 ± 1 kcal/mol

---

# CC/C=C/ON(C)C
- C=NC.CCCC=O: barrier 29 ± 1 kcal/mol, ΔE -26 ± 1 kcal/mol

---

# CC1=CCN=C=C1F
- C=C/C(C)=C(/F)C#N: barrier 7 ± 2 kcal/mol, ΔE -50 ± 1 kcal/mol  (ring opening)
- CC1=C(F)[C]N=CC1: barrier 38 ± 1 kcal/mol, ΔE 2 ± 1 kcal/mol  ([1,6] hydrogen shift)
- Cc1ccncc1F: barrier 51 ± 1 kcal/mol, ΔE -80 ± 1 kcal/mol  ([1,3] hydrogen shift)
- CC1=CC=N[C]C1F: barrier 59 ± 2 kcal/mol, ΔE 3 ± 1 kcal/mol  ([1,4] hydrogen shift)
- Cc1c#cncc1.F: barrier 74 ± 1 kcal/mol, ΔE -3 ± 1 kcal/mol  (loss of hydrogen fluoride)

---

# C[C@H](F)C[C@@H](O)F
- CC(F)CC=O.F: barrier 47 ± 1 kcal/mol, ΔE 13 ± 1 kcal/mol  (loss of hydrogen fluoride)
- CC(F)/C=C/O.F: barrier 61 ± 1 kcal/mol, ΔE 21 ± 1 kcal/mol  (loss of hydrogen fluoride)
- C/C=C/C(O)F.F: barrier 63 ± 1 kcal/mol, ΔE 18 ± 1 kcal/mol  (loss of hydrogen fluoride)
- C/C=C\C(O)F.F: barrier 63 ± 1 kcal/mol, ΔE 20 ± 1 kcal/mol  (loss of hydrogen fluoride)
- C=CCC(O)F.F: barrier 64 ± 1 kcal/mol, ΔE 17 ± 1 kcal/mol  (loss of hydrogen fluoride)
- CC(F)/C=C\F.O: barrier 81 ± 1 kcal/mol, ΔE 28 ± 1 kcal/mol  (loss of water)
- CC(F)/C=C/F.O: barrier 81 ± 1 kcal/mol, ΔE 25 ± 1 kcal/mol  (loss of water)
- C[C@H](F)[C@H](F)CO: barrier 87 ± 1 kcal/mol, ΔE 11 ± 1 kcal/mol

---

# C=CC1NO1.C[C@H]1O[C@@H]1N
- C[C@@H](N[C@H]1O[C@@H]1C)[C@@H]1NO1: barrier 56 ± 1 kcal/mol, ΔE -21 ± 1 kcal/mol  (addition)

---

# CCN(O)C(O)Br
- CC[NH+](O)C([O-])Br: barrier 40 ± 1 kcal/mol, ΔE 8 ± 1 kcal/mol  ([1,3] hydrogen shift)
- CCN(Br)C(O)O: barrier 45 ± 1 kcal/mol, ΔE -15 ± 1 kcal/mol
- C/C=N/C(O)Br.O: barrier 61 ± 1 kcal/mol, ΔE -23 ± 1 kcal/mol  (loss of water)
- CC/N=C(\O)Br.O: barrier 73 ± 1 kcal/mol, ΔE -23 ± 1 kcal/mol  (loss of water)
- C=C.ONC(O)Br: barrier 84 ± 1 kcal/mol, ΔE 27 ± 1 kcal/mol  (loss of ethylene)